[R]NC(=O)NCF: computed barriers for 6 substituents R (gas phase, electronic energies; products apart; closed-shell steps only; lowest routes found; ±0.6 kcal/mol)

R = methoxycarbonyl: COC(=O)NC(=O)NCF → COC(N)=O.O=C=NCF

| R | barrier (kcal/mol) | reaction energy (kcal/mol) |
|---|---|---|
| H | 52 | 25 |
| 4-chlorophenyl | 52 | 24 |
| oxiranyl | 53 | 25 |
| methoxycarbonyl | 54 | 17 |
| chloromethyl | 54 | 25 |
| propynyl | 57 | 28 |